Loss of acetylene: 4 computed examples (gas phase, electronic energies; products apart; closed-shell steps only; ±0.03 eV)

(reaction energy, barrier; eV)
C1=COC=C[SiH2]C1 | C#C.C1=CO[SiH2]C1 | 0.56 | 2.30
C#CC(=O)NC#CC(C)(C)F | C#C.CC(C)(F)C#CN=C=O | 0.71 | 3.04
C=CC(C)/N=C/N | C#C.C/C=N/CN | 2.13 | 3.43
C#CC(C)(O)C(=O)OCN | C#C.CC(=O)C(=O)OCN | 0.73 | 3.73